[R]C(C)(O)O (loss of water): computed barriers for 21 substituents R (gas phase, no zero-point energy; products apart; closed-shell steps only; lowest routes found)

R = methoxycarbonyl: COC(=O)C(C)(O)O → C=C(O)C(=O)OC.O

barrier, reaction energy (kJ/mol)
acetyl: 264 ± 1, 62 ± 1
2-hydroxyethyl: 266 ± 1, 87 ± 1
carbamoyl: 271 ± 2, 74 ± 2
dimethylphosphino: 274 ± 2, 70 ± 2
tert-butyl: 275 ± 1, 77 ± 1
cyclobutyl: 278 ± 1, 83 ± 1
isopropyl: 278 ± 1, 80 ± 1
cyclopropyl: 282 ± 1, 81 ± 1
4-chlorophenyl: 283 ± 3, 75 ± 3
4-methylphenyl: 285 ± 2, 74 ± 2
ethyl: 285 ± 1, 81 ± 1
propynyl: 286 ± 1, 65 ± 1
ethynyl: 292 ± 1, 66 ± 1
phenyl: 293 ± 2, 75 ± 2
methoxymethyl: 298 ± 1, 82 ± 1
4-(trifluoromethyl)phenyl: 298 ± 4, 75 ± 4
carboxymethyl: 300 ± 1, 82 ± 1
2-oxopropyl: 306 ± 1, 89 ± 1
methoxycarbonyl: 307 ± 1, 62 ± 1
aminomethyl: 308 ± 2, 91 ± 2
fluoro: 331 ± 1, 125 ± 1